Loss of ethane: 6 computed examples (electronic energies, gas phase; closed-shell steps only; ±0.6 kcal/mol)

(barrier; kcal/mol)
CCC/N=C\CF | C=N/C=C/F.CC | 77.9
CCC(O)C(C)(C)CS | CC.CC(C)(C=O)CS | 87.9
CCC(O)(F)C(C)=O | CC.CC(=O)C(=O)F | 89.7
CCC(C)(O)CS | CC.CC(=O)CS | 87.7
CCC1(O)NC(C)=C(C)P1O | CC.Cc1nc(O)p(O)c1C | 92.5
CC[C@@](O)(OC)[C@H](C)CF | CC.COC(=O)C(C)CF | 79.6